Computed reactant, transition state and product (gas phase, electronic energies; machine-learned potential, ±0.7 kcal/mol)

C#COC(O)=C=C(C)CS → CC(C#CO)(C=C=O)CS ([3,3] sigmatropic shift)

Reactant (Å):
C -0.81 2.93 0.56
C -1.11 2.39 -0.46
O -1.45 1.84 -1.60
C -1.06 0.50 -1.77
O -1.43 0.09 -3.00
C -0.44 -0.21 -0.88
C 0.22 -0.85 0.06
C -0.45 -1.64 1.14
C 1.73 -0.82 0.07
S 2.42 0.04 1.52
H -0.54 3.40 1.48
H -1.97 0.78 -3.39
H -0.06 -2.65 1.18
H -0.26 -1.17 2.11
H -1.53 -1.68 0.98
H 2.14 -1.83 0.04
H 2.10 -0.27 -0.79
H 2.24 -0.95 2.40

Transition state (Å), 22 kcal/mol above it:
C -0.42 1.71 0.47
C -0.97 1.88 -0.63
O -1.38 1.57 -1.76
C -0.99 -0.13 -2.09
O -1.44 -0.28 -3.32
C -0.41 -0.67 -1.11
C 0.11 -0.46 0.13
C -0.60 -1.01 1.34
C 1.62 -0.32 0.20
S 2.32 0.37 1.73
H -0.08 2.02 1.43
H -2.01 0.46 -3.52
H -0.29 -2.05 1.48
H -0.34 -0.45 2.23
H -1.67 -0.99 1.19
H 2.06 -1.31 0.05
H 1.96 0.32 -0.61
H 2.25 -0.74 2.46

Product (Å), at -31 kcal/mol:
C -0.41 1.43 0.41
C -1.08 2.09 -0.51
O -1.67 2.67 -1.33
C -0.78 -0.83 -2.20
O -1.14 -1.29 -3.38
C -0.42 -0.49 -1.10
C 0.02 -0.01 0.22
C -0.59 -0.89 1.32
C 1.56 -0.11 0.24
S 2.37 0.50 1.74
H -0.15 1.95 1.32
H -1.68 -0.63 -3.82
H -0.25 -1.92 1.22
H -0.30 -0.51 2.30
H -1.68 -0.87 1.24
H 1.87 -1.14 0.06
H 1.96 0.50 -0.57
H 2.11 -0.56 2.51

Bond lengths, start to saddle to product (Å; atoms in order): O3-C4 1.40, 1.78, 3.72; C1-C7 3.95, 2.25, 1.52


C[C@@H]1C[C@]2(C)C[C@H]1OC(=N)S2 → C[C@@H]1C[C@@](C)(SC#N)C[C@H]1O

Reactant (Å):
C 1.90 -0.16 1.78
C 1.15 -0.33 0.47
C 0.75 1.02 -0.16
C -0.71 0.85 -0.58
C -1.45 2.15 -0.81
C -1.26 -0.01 0.55
C -0.18 -1.08 0.66
O -0.37 -2.10 -0.34
C -0.46 -1.76 -1.65
N -0.35 -2.61 -2.58
S -0.83 -0.10 -2.14
H 2.22 -1.12 2.18
H 1.26 0.32 2.53
H 2.78 0.47 1.65
H 1.76 -0.91 -0.22
H 0.80 1.81 0.60
H 1.39 1.31 -0.99
H -1.00 2.71 -1.64
H -1.39 2.77 0.08
H -2.49 1.98 -1.05
H -2.25 -0.42 0.37
H -1.27 0.58 1.47
H -0.22 -1.64 1.59
H -0.19 -3.53 -2.19

Transition state (Å), 61 kcal/mol above it:
C 1.72 1.19 1.37
C 0.45 1.08 0.55
C -0.46 -0.08 1.03
C -0.64 -1.04 -0.16
C -0.83 -2.49 0.23
C 0.61 -0.77 -1.00
C 0.76 0.74 -0.93
O -0.20 1.29 -1.82
C -1.89 1.04 -1.34
N -2.25 2.20 -1.32
S -2.18 -0.63 -1.11
H 2.31 0.27 1.30
H 1.49 1.35 2.42
H 2.34 2.01 1.03
H -0.08 2.03 0.59
H 0.05 -0.63 1.83
H -1.41 0.26 1.43
H -1.71 -2.62 0.86
H -0.94 -3.13 -0.65
H 0.05 -2.83 0.79
H 0.55 -1.14 -2.02
H 1.45 -1.25 -0.49
H 1.75 1.09 -1.23
H -0.96 2.29 -1.61

Product (Å), at 8 kcal/mol:
C 1.64 1.32 1.37
C 0.45 1.09 0.44
C -0.46 -0.05 0.95
C -0.66 -1.03 -0.21
C -0.84 -2.47 0.24
C 0.60 -0.82 -1.06
C 0.91 0.67 -0.98
O 0.21 1.32 -2.02
C -2.45 0.95 -0.94
N -2.64 2.09 -0.77
S -2.22 -0.70 -1.16
H 2.26 0.43 1.42
H 1.30 1.56 2.38
H 2.26 2.15 1.02
H -0.12 2.02 0.36
H 0.06 -0.59 1.74
H -1.40 0.31 1.38
H -1.68 -2.57 0.92
H -1.01 -3.13 -0.61
H 0.07 -2.80 0.74
H 0.50 -1.16 -2.09
H 1.40 -1.38 -0.58
H 1.98 0.86 -1.10
H -0.17 2.14 -1.70

Bond lengths, start to saddle to product (Å; atoms in order): O8-C9 1.35, 1.78, 2.89; N10-H24 1.02, 1.33, 2.64; O8-H24 2.34, 1.27, 0.96


NC1=C=C[C@H]2C[C@@H]1O2 → NC#C/C=C\CC=O

Reactant (Å):
N 1.74 1.18 -0.79
C 0.72 0.27 -0.82
C 0.83 -1.08 -0.80
C -0.05 -1.80 -0.09
C -1.05 -0.95 0.68
C -0.50 0.39 1.20
C -0.64 0.77 -0.31
O -1.68 -0.19 -0.43
H 2.65 0.83 -1.01
H 1.55 2.10 -1.16
H -0.31 -2.83 -0.29
H -1.78 -1.49 1.27
H 0.49 0.41 1.65
H -1.23 0.91 1.80
H -0.94 1.76 -0.63

Transition state (Å), 22 kcal/mol above it:
N 1.72 1.23 -0.85
C 0.78 0.25 -0.81
C 0.80 -1.06 -0.73
C -0.06 -1.85 -0.00
C -0.88 -1.12 0.85
C -0.53 0.32 1.18
C -0.73 0.78 -0.28
O -1.82 0.12 -0.59
H 2.67 0.94 -0.98
H 1.47 2.05 -1.38
H -0.32 -2.86 -0.28
H -1.74 -1.58 1.31
H 0.46 0.44 1.62
H -1.29 0.77 1.82
H -0.72 1.83 -0.61

Product (Å), at -37 kcal/mol:
N 3.41 0.37 -0.91
C 2.23 -0.24 -0.60
C 1.21 -0.79 -0.26
C 0.02 -1.49 0.09
C -1.09 -0.91 0.56
C -1.24 0.56 0.80
C -2.52 1.14 0.26
O -3.41 0.50 -0.23
H 4.03 -0.21 -1.45
H 3.29 1.28 -1.33
H 0.04 -2.56 -0.04
H -1.95 -1.53 0.78
H -0.40 1.11 0.37
H -1.22 0.79 1.87
H -2.60 2.24 0.36

Bond lengths, start to saddle to product (Å; atoms in order): C2-C7 1.53, 1.68, 5.02; C5-O8 1.48, 2.12, 2.83